Computed reactions, easiest found (gas phase, no zero-point energy; reactants and products apart; closed-shell steps only)

ClC/C=C/Br.F

| product | reaction energy (kcal/mol) | barrier (kcal/mol) |
|---|---|---|
| FC(CCl)CBr | -15.8 ± 0.4 | 49.8 ± 0.4 |
| FC(Br)CCCl | -15.9 ± 0.4 | 51.5 ± 0.4 |


ClC/C=C/c1ccc(Cl)cc1.F

| product | reaction energy (kcal/mol) | barrier (kcal/mol) |
|---|---|---|
| FC(CCCl)c1ccc(Cl)cc1 | -12.2 ± 0.8 | 47.4 ± 0.8 |
| FC(CCl)Cc1ccc(Cl)cc1 | -12.8 ± 0.8 | 48.8 ± 0.8 |
| FC1C=C(Cl)C=C/C1=C/CCCl | +18.3 ± 0.9 | 55.9 ± 0.9 |
| FC(/C=C1/C=CC(Cl)=CC1)CCl | +19.6 ± 0.9 | 61.2 ± 0.9 |
| FC1CC(Cl)=CC=C1/C=C/CCl | +16.9 ± 0.8 | 62.6 ± 0.8 |
| FC1(/C=C/CCl)C=CC(Cl)=CC1 | +22.9 ± 0.9 | 63.2 ± 0.9 |
| F[C@@H]1C=C(Cl)C=C[C@H]1/C=C/CCl | +24.5 ± 0.8 | 65.6 ± 0.8 |


F.FC(F)(F)O/C=C\CCl

| product | reaction energy (kcal/mol) | barrier (kcal/mol) |
|---|---|---|
| FC(CCCl)OC(F)(F)F | -20.2 ± 0.7 | 44.8 ± 0.7 |
| FC(CCl)COC(F)(F)F | -13.8 ± 0.7 | 52.4 ± 0.7 |


FC/C=C/CCl.OO

| product | reaction energy (kcal/mol) | barrier (kcal/mol) |
|---|---|---|
| OOC(CF)CCCl | -20.3 ± 0.6 | 45.7 ± 0.6 |


CP(C)/C=C/CCl.S

| product | reaction energy (kcal/mol) | barrier (kcal/mol) |
|---|---|---|
| CP(C)CC(S)CCl | -20.8 ± 0.6 | 48.0 ± 0.6 |
| CP(C)C(S)CCCl | -20.7 ± 0.6 | 48.4 ± 0.6 |


ClC/C=C/CCl.S

| product | reaction energy (kcal/mol) | barrier (kcal/mol) |
|---|---|---|
| SC(CCl)CCCl | -20.9 ± 0.5 | 49.3 ± 0.5 |


COC/C=C/CCl.S

| product | reaction energy (kcal/mol) | barrier (kcal/mol) |
|---|---|---|
| COCC(S)CCCl | -22.5 ± 0.6 | 47.6 ± 0.6 |
| COC/C=C/CS.Cl | -3.0 ± 0.6 | 47.7 ± 0.6 |
| COCCC(S)CCl | -21.4 ± 0.6 | 50.0 ± 0.6 |


C=CCCl.S

| product | reaction energy (kcal/mol) | barrier (kcal/mol) |
|---|---|---|
| C=CCS.Cl | -3.2 ± 0.3 | 32.5 ± 0.4 |
| CC(S)CCl | -23.6 ± 0.4 | 46.1 ± 0.4 |
| SCCCCl | -22.6 ± 0.3 | 50.6 ± 0.4 |


CS(=O)/C=C\CCl.S

| product | reaction energy (kcal/mol) | barrier (kcal/mol) |
|---|---|---|
| C[S+](O)[CH-]C(S)CCl | +1.1 ± 0.6 | 24.1 ± 0.6 |


CC(C)/C=C/CCl.S

| product | reaction energy (kcal/mol) | barrier (kcal/mol) |
|---|---|---|
| CC(C)C(S)CCCl | -20.9 ± 0.6 | 48.0 ± 0.6 |
| CC(C)CC(S)CCl | -20.9 ± 0.6 | 49.1 ± 0.6 |


CC#C/C=C/CCl.S

| product | reaction energy (kcal/mol) | barrier (kcal/mol) |
|---|---|---|
| CC=C=CC(S)CCl | -16.6 ± 0.6 | 39.4 ± 0.6 |
| CC(S)=C=CCCCl | -17.9 ± 0.6 | 44.7 ± 0.6 |


FC(F)(F)/C=C/CCl.S

| product | reaction energy (kcal/mol) | barrier (kcal/mol) |
|---|---|---|
| FC(F)(F)CC(S)CCl | -22.3 ± 0.6 | 50.5 ± 0.6 |
| FC(F)(F)C(S)CCCl | -22.6 ± 0.6 | 54.4 ± 0.7 |